Isomers by computed energy, kcal/mol (gas phase, no zero-point energy; best shapes found; from a machine-learned potential)

| isomer | energy |
|---|---|
| CCC1CN=CCS1 | 0.0 |
| CC1CN=CCSC1 | 2.6 ± 0.6 |
| C=CN1CC(C)CS1 | 15.6 ± 0.6 |
| C=C/N=C\C(C)CS | 17.5 ± 0.6 |
| C=CNCC(C)C=S | 19.2 ± 0.6 |
| C=C(C)C/N=C\CS | 19.5 ± 0.6 |
| C=NCCS/C=C/C | 22.1 ± 0.6 |
| C=C=NCC(C)CS | 22.7 ± 0.6 |

---

| isomer | energy |
|---|---|
| BC(C)O/C(C)=N/O | 0.0 |
| B[C@@H](C)O[C@@]1(C)NO1 | 16.5 ± 0.6 |
| [BH3-]C/C=[O+]/C1(C)NO1 | 34.4 ± 0.6 |

---

| isomer | energy |
|---|---|
| C=C(NC=S)C(C)(C)Cl | 0.0 |
| CC(C)(Cl)C1(C)N=CS1 | 5.4 ± 0.7 |
| C/C(=N/C=S)C(C)(C)Cl | 7.1 ± 0.6 |
| CC(C)=C(C)/N=C\SCl | 13.7 ± 0.6 |

---

| isomer | energy |
|---|---|
| C=C[SiH](F)CNNC | 0.0 |
| C=C(F)[SiH2]CNNC | 54.5 ± 0.6 |
| C[NH+]1C[C-](F)[SiH2]CN1 | 106.6 ± 0.6 |

---

| isomer | energy |
|---|---|
| C=C1C[C@](N)(S)[C@](F)(CN)O1 | 0.0 |
| C#CO[C@@](F)(CN)[C@@](C)(N)S | 47.7 ± 0.8 |
| C#CO[C@@](F)(CN)[C@@](C)([NH3+])[S-] | 58.7 ± 0.8 |

---

| isomer | energy |
|---|---|
| C[C@@H]1S[C@@]1(N=O)SO | 0.0 |
| C[C@@H]1S[C@@]1(N[O-])[S+]=O | 15.9 ± 2.1 |
| C/C=[S+]/C(N[O-])=S=O | 29.9 ± 2.1 |

---

| isomer | energy |
|---|---|
| C=C/C=N/c1cccs1 | 0.0 |
| C=C=CC(C=C)N=C=S | 35.7 ± 0.6 |
| C#CCC(=S)/N=C/C=C | 45.8 ± 0.6 |
| C#CCC(=S)NC=C=C | 53.2 ± 0.6 |
| C#CC1S/C1=N/CC=C | 65.3 ± 0.6 |

---

| isomer | energy |
|---|---|
| PC[C@@]12C=NN[C@@H](C1)NP2 | 0.0 |
| P/C=C1/C=NNC(NP)C1 | 14.1 ± 0.7 |
| C1P[C@H]2NN[C@H]3C[C@@]12PN3 | 14.2 ± 0.7 |
| NPC1(CP)C=NN=CC1 | 14.3 ± 0.7 |
| N/N=C\C1(CP)CC=NP1 | 16.9 ± 0.7 |
| N=NCC1(CP)C=CNP1 | 21.7 ± 0.7 |
| PC[C@@]12[C]NN[C@@H](C1)NP2 | 38.0 ± 0.7 |
| PCC12C=N[NH2+][C-](C1)NP2 | 58.7 ± 0.7 |
| PC[C@@]12C=N[NH2+][C@@H]([CH-]1)NP2 | 68.5 ± 0.7 |

---

| isomer | energy |
|---|---|
| C=C/N=N/SC | 0.0 |
| C=CN(C)N=S | 3.3 ± 0.4 |
| C=C/N=[N+](/C)[S-] | 3.7 ± 0.4 |
| C=C/[N+]([S-])=N/C | 6.3 ± 0.4 |
| C=CN(C)S#N | 6.9 ± 0.4 |

---

| isomer | energy |
|---|---|
| CN/C(C=N)=C/CC=O | 0.0 |
| CNC(/C=C/C=O)=C/N | 0.3 ± 0.6 |
| C/N=C(\C=N)CCC=O | 1.8 ± 0.6 |
| CNC1(C=N)C=CCO1 | 2.8 ± 0.6 |
| CNC(/C=C\C=O)=C/N | 4.3 ± 0.6 |